Calculated start, saddle point and product (electronic energies, gas phase; ±0.04 eV)

CC#[O+].COC(=O)COC(F)(F)F → C/[O+]=C(/COC(F)(F)F)OC(C)=O (addition)

Start (Å)
C -0.26 -0.15 1.43
C 0.30 0.33 0.12
O -0.12 -0.11 -0.94
O 1.25 1.21 0.24
C 1.84 1.70 -0.99
O 0.24 0.62 2.50
C -0.09 0.16 3.72
F -1.41 0.07 3.87
F 0.39 0.99 4.61
F 0.41 -1.06 3.94
H 0.02 -1.20 1.54
H -1.35 -0.09 1.38
H 2.60 2.40 -0.67
H 1.08 2.21 -1.58
H 2.27 0.88 -1.55
C -1.17 -1.85 -2.77
C -1.24 -0.43 -2.99
O -1.37 0.63 -3.30
H -1.55 -2.34 -3.67
H -0.13 -2.11 -2.57
H -1.78 -2.08 -1.90

Saddle point (Å), 0.09 eV above the start
C -0.41 -0.18 1.52
C 0.08 0.20 0.15
O -0.27 -0.54 -0.79
O 0.83 1.23 0.10
C 1.47 1.64 -1.14
O 0.15 0.69 2.47
C -0.04 0.29 3.76
F -1.34 0.17 4.03
F 0.49 1.20 4.54
F 0.53 -0.89 4.00
H -0.12 -1.22 1.69
H -1.50 -0.12 1.51
H 2.30 2.26 -0.83
H 0.76 2.22 -1.72
H 1.82 0.77 -1.68
C -0.80 -1.81 -2.87
C -0.69 -0.39 -2.58
O -0.80 0.68 -2.94
H -1.01 -1.91 -3.93
H 0.12 -2.31 -2.59
H -1.62 -2.21 -2.27

Product (Å), -0.01 eV from the start
C -0.41 -0.19 1.53
C 0.11 0.08 0.16
O -0.19 -0.81 -0.73
O 0.81 1.10 -0.02
C 1.55 1.41 -1.25
O 0.14 0.75 2.41
C -0.19 0.53 3.72
F -1.50 0.58 3.89
F 0.38 1.47 4.42
F 0.23 -0.66 4.13
H -0.16 -1.22 1.78
H -1.51 -0.12 1.47
H 2.44 1.92 -0.89
H 0.93 2.05 -1.85
H 1.80 0.48 -1.76
C -0.70 -1.72 -2.90
C -0.69 -0.46 -2.13
O -1.00 0.64 -2.33
H -1.09 -1.51 -3.89
H 0.30 -2.12 -2.96
H -1.33 -2.44 -2.39

Changing bonds at start, saddle and product (Å; atoms numbered as listed): O3–C17 2.36, 1.84, 1.52